[3+2] cycloaddition: 25 computed examples (gas phase, electronic energies; relative to separate molecules)

barrier, reaction energy in kcal/mol
CC(=O)N=[N+]=[N-].CN=[N+]=[N-] → CN1N=NC(C)(N=[N+]=[N-])O1: 39.5 ± 0.7, 23.1 ± 0.7
C#CCC(=O)N=[N+]=[N-].C#N → C#CCC(=O)n1ncnn1: 34.7 ± 0.7, -20.2 ± 0.7
C#CCCC(=O)N=[N+]=[N-].C#N → C#CCCC(=O)n1cnnn1: 28.2 ± 0.8, -21.4 ± 0.8
C=COC.[N-]=[N+]=NC(=O)CC(F)F → COC1CN(C(=O)CC(F)F)N=N1: 27.7 ± 0.9, -27.7 ± 0.9
CC(=O)N=[N+]=[N-].CC(=O)O → CC(=O)N1N=NOC1(C)O: 36.2 ± 0.7, 16.8 ± 0.7
C=P.CC(=O)N=[N+]=[N-] → CC(=O)N1N=NCP1: 8.3 ± 0.6, -37.6 ± 0.6
CN=[N+]=[N-].[N-]=[N+]=NC(=O)Cc1ccc([N+](=O)[O-])cc1 → CN1N=NOC1(Cc1ccc([N+](=O)[O-])cc1)N=[N+]=[N-]: 25.6 ± 1.3, 10.8 ± 1.3
C=CC(=C)OC.CC(=O)N=[N+]=[N-] → C=CC1(OC)CN(C(C)=O)N=N1: 30.1 ± 0.8, -21.7 ± 0.8
C=[N+](C)[O-].CC(=O)N=[N+]=[N-] → CN1COC(C)(N=[N+]=[N-])O1: 14.1 ± 0.7, -9.2 ± 0.7
C=CC(=C)OC.[N-]=[N+]=NC(=O)C[N+](=O)[O-] → C=CC1(OC)CON(CC(=O)N=[N+]=[N-])O1: 33.7 ± 1.1, -3.7 ± 1.1
CN=[N+]=[N-].COc1ccc(CC(=O)N=[N+]=[N-])cc1 → COc1ccc(CC2(N=[N+]=[N-])ON=NN2C)cc1: 26.6 ± 1.3, 10.4 ± 1.3
CC(=O)N=[N+]=[N-].O=COO → CC(=O)N1N=NOC1OO: 31.6 ± 0.7, 13.8 ± 0.7
C=[N+]=[N-].CC(=O)NCC(=O)N=[N+]=[N-] → CC1(NCC(=O)N=[N+]=[N-])N=NCO1: 30.9 ± 0.9, -6.1 ± 0.9
[N-]=[N+]=NC(=O)CC(F)F.c1c[nH]cn1 → O=C(CC(F)F)N1N=N[C@H]2N=CN[C@H]21: 26.9 ± 1.0, -12.5 ± 1.0
C=[N+]=[N-].CC(=O)NCC(=O)N=[N+]=[N-] → CC(=O)NCC1(N=[N+]=[N-])CN=NO1: 12.4 ± 0.9, -0.9 ± 0.9
C=[N+]=[N-].[N-]=[N+]=NC(=O)CCl → [N-]=[N+]=NC1(CCl)N=NCO1: 23.1 ± 0.7, -13.7 ± 0.7
C#CCCC(=O)N=[N+]=[N-].C#N → C#CCCC(=O)n1ncnn1: 35.2 ± 0.8, -20.5 ± 0.8
C1=CCC=C1.[N-]=[N+]=NC(=O)CC(F)F → O=C(CC(F)F)N1N=N[C@H]2CC=C[C@H]21: 21.7 ± 1.0, -29.6 ± 1.0
CCC(=O)N=[N+]=[N-].c1ccncc1 → CCC(=O)N1N=N[C@H]2C=NC=C[C@H]21: 38.1 ± 0.9, 5.1 ± 0.9
C#[N+][O-].[N-]=[N+]=NC(=O)CBr → [N-]=[N+]=NC1(CBr)OC=NO1: 17.9 ± 0.7, -27.4 ± 0.7
C=C/C=C/OC.[N-]=[N+]=NC(=O)CCN → C=C[C@H]1[C@H](OC)N=NN1C(=O)CCN: 29.4 ± 1.0, -21.4 ± 1.0
C=C/C=C/OC.CC(=O)N=[N+]=[N-] → CO/C=C/C1CN(C(C)=O)N=N1: 23.9 ± 0.8, -24.2 ± 0.8
C=CCCC(=O)N=[N+]=[N-].O=CO → C=CCCC(=O)N1N=NC(O)O1: 53.8 ± 0.8, 36.4 ± 0.8
CC(=O)N=[N+]=[N-].[N-]=[N+]=N → CC1(N=[N+]=[N-])NN=NO1: 31.2 ± 0.7, 15.6 ± 0.6
CC(=O)N=[N+]=[N-].c1ccncc1 → CC(=O)N1N=N[C@H]2N=CC=C[C@H]21: 38.9 ± 0.9, 3.6 ± 0.9